Isomers by computed energy, kJ/mol (gas phase, electronic energies; best shapes found; from a machine-learned potential)

| isomer | energy |
|---|---|
| CC(C)(C)C1(C)C=NCS1 | 0 |
| C=NC(C(C)=S)C(C)(C)C | 84 ± 3 |
| CC(C)(C)C1(C)[CH-][NH+]=CS1 | 151 ± 3 |

| isomer | energy |
|---|---|
| CN1COC=CC1F | 0 |
| C=C1OCN(C)C1F | 24 ± 2 |
| C#CC(F)N(C)CO | 133 ± 2 |

| isomer | energy |
|---|---|
| N=NC1OOC(=S)O1 | 0 |
| O=[NH+]/N=C\OC([O-])=S | 9 ± 9 |
| S=c1ocn[nH]oo1 | 126 ± 2 |

| isomer | energy |
|---|---|
| C=C1[SiH](C)CCC1(C)C | 0 |
| C[SiH2]C1=CCCC1(C)C | 11 ± 3 |
| C=C1[SiH2]CCCC1(C)C | 32 ± 3 |
| C=CC(C)(C)C(=C)[SiH2]C | 105 ± 3 |
| C[SiH2]C1=CC(C)C1(C)C | 108 ± 3 |

| isomer | energy |
|---|---|
| CC(C=O)P(N)Br | 0 |
| C/C(=C/O)P(N)Br | 15 ± 2 |
| C/C(=P\N)C(O)Br | 115 ± 2 |

| isomer | energy |
|---|---|
| CCPC(=O)/N=C/NNC | 0 |
| CNNC/N=C1\OCCP1 | 70 ± 3 |
| CC/P=C(\[O-])N/C=[NH+]\NC | 90 ± 3 |
| CCPC(=O)/N=[C-]/N[NH2+]C | 270 ± 3 |